Calculated reaction energies (gas phase, electronic energies; reactants and products apart)

**F.O=C(O)CCCl**

| product | reaction energy (kcal/mol) | kind |
|---|---|---|
| OC(O)(F)CCCl | -0.4 ± 0.5 | addition |
| O.O=C(F)CCCl | 6.4 ± 0.5 |  |
| Cl.O=C(O)CCF | 6.0 ± 0.5 |  |
| CCCl.O=C(O)F | 4.6 ± 0.5 |  |
| FCCCl.O[C]O | 60.4 ± 0.5 |  |

**F.O=C(O)CC(F)(F)F**

| product | reaction energy (kcal/mol) | kind |
|---|---|---|
| OC(O)(F)CC(F)(F)F | 0.9 ± 0.6 | addition |
| O.O=C(F)CC(F)(F)F | 7.0 ± 0.6 |  |

**F.O=C(O)Cc1ccc(C(F)(F)F)cc1**

| product | reaction energy (kcal/mol) | kind |
|---|---|---|
| OC(O)(F)Cc1ccc(C(F)(F)F)cc1 | -1.4 ± 1.1 | addition |
| O.O=C(F)Cc1ccc(C(F)(F)F)cc1 | 6.2 ± 1.1 |  |
| O=C(O)CC1(F)C=CC(C(F)(F)F)=CC1 | 18.5 ± 1.1 | addition |
| O=C(O)CC1=C[C@H](F)[C@@H](C(F)(F)F)C=C1 | 20.6 ± 1.1 | addition |